Calculated relative energies of isomers, kcal/mol (gas phase, no zero-point energy; best shapes found; ±0.8 kcal/mol)

C=C1ONCC1(C)C  0
C#CC(C)(C)CNO  27
C=C1CC1(C)CNO  31

CN(C)[C@@H]1C(=O)NC(=O)[C@@H]1S(C)(=O)=O  0
C=S(=O)(O)C1C(=O)NC(=O)C1N(C)C  43
C=S1(=O)OC2(O)NC(=O)C(N(C)C)C21  62

O=C1C=C(CP)C1F  0
O=C=C/C(=C/F)CP  1
O=C1C[C@@]2(CP2)[C@@H]1F  1
OC1=C/C(=C\P)C1F  12
OC1=C[C@@]2(CP2)[C@@H]1F  13

COC[C@@H]1C(=O)NC(=O)[C@@H]1C  0
COC[C@@H]1C(=O)N=C(O)[C@@H]1C  17
COC[C@@H]1C(O)=NC(=O)[C@@H]1C  18
COCCC(C)C(=O)N=C=O  20
COC[C@@H]1C(=N)OC(=O)[C@@H]1C  21
COCC1=C(O)NC(=O)C1C  21
COCC1C(=O)NC(O)=C1C  24
CO/C=C/C(C)C(=O)NC=O  29
COCC(=C=O)C(C)C(N)=O  32
COCC(C(N)=O)C(C)=C=O  33

CC1(S)CC=C(O)C(F)=C1Br  0
C=C/C(O)=C(F)\C(Br)=C(\C)S  14
C=C=C(O)/C(F)=C(/Br)C(C)S  38
C/C=C([O-])/C(F)=C(/Br)C(C)=[SH+]  50

N#Cc1ccc([C@@H]2C(=O)NC(=O)[C@@H]2F)cc1  0
N#Cc1ccc([C@@H]2C(O)=NC(=O)[C@@H]2F)cc1  15
N#CC1=CC/C(=C2\C(=O)NC(=O)C2F)C=C1  23

O=C1NC(=O)[C@@H](C(F)F)[C@@H]1F  0
O=C1N=C(O)[C@@H](F)[C@@H]1C(F)F  15
O=C1N=C(O)[C@@H](C(F)F)[C@@H]1F  17
N=C1OC(=O)[C@@H](C(F)F)[C@@H]1F  19
O=C1NC(O)=C(F)C1C(F)F  28
NC(=O)C(C(F)=C=O)C(F)F  43

O=C1NC(=O)[C@@H](c2ccncc2)[C@@H]1C(F)(F)F  0
O=C1N=C(O)[C@@H](c2ccncc2)[C@@H]1C(F)(F)F  15
O=C1N=C(O)[C@@H](C(F)(F)F)[C@@H]1c1ccncc1  16
O=C1NC(=O)C(C(F)(F)F)/C1=C1\C=CN=CC1  23

C=CC(C)(C=O)CO  0
C[C@@H]1OC[C@@]1(C)C=O  5
CCOCC(C)=C=O  7
C=COC/C(C)=C/O  11

C/C(C=C1CC1)=N/C=O  0
CC1=NC(O)CCC#C1  13
CC(=C=C1CC1)/N=C\O  21